Computed reactions, easiest found (gas phase, no zero-point energy; products apart; closed-shell steps only)

Start: CC=C=C(O)OC
→ C/C=C/C(=O)OC: energy change -187 ± 1 kJ/mol   activation energy 134 ± 1 kJ/mol
→ CC=C=C=O.CO: energy change +50 ± 1 kJ/mol   activation energy 191 ± 1 kJ/mol
→ C=O.CCC#CO: energy change +96 ± 1 kJ/mol   activation energy 226 ± 1 kJ/mol
→ C/C=C(\C)C(=O)O: energy change -237 ± 1 kJ/mol   activation energy 235 ± 1 kJ/mol
→ CC#CC(=O)OC.[H][H]: energy change +29 ± 1 kJ/mol   activation energy 237 ± 1 kJ/mol
→ C.CC#CC(=O)O: energy change -78 ± 1 kJ/mol   activation energy 245 ± 8 kJ/mol
→ C.C#CC(=O)OC: energy change -10 ± 1 kJ/mol   activation energy 284 ± 1 kJ/mol
Start: CCCC1NS1
→ CCC/C=[NH+]/[S-]: energy change -3 ± 2 kJ/mol   activation energy 114 ± 2 kJ/mol
→ CCC/C=[NH+]\[S-]: energy change -14 ± 2 kJ/mol   activation energy 125 ± 2 kJ/mol
Start: CCC(N)(/C=C(/C)O)NS
→ CC/C(N)=C/C(C)=O.NS: energy change +6 ± 3 kJ/mol   activation energy 107 ± 3 kJ/mol
→ CC[C@]1(N)NS[C@H]1[C@H](C)O: energy change +36 ± 3 kJ/mol   activation energy 337 ± 3 kJ/mol
→ C/C=C(\C=C(\C)O)NS.N: energy change +64 ± 3 kJ/mol   activation energy 342 ± 3 kJ/mol
Start: CCOC1=CC(O)N1C
→ CCOC(/C=C/O)=N\C: energy change -62 ± 3 kJ/mol   activation energy 92 ± 3 kJ/mol
→ CCOC(/C=C\O)=N\C: energy change -115 ± 3 kJ/mol   activation energy 134 ± 3 kJ/mol
→ CCO/C(CC=O)=N\C: energy change -91 ± 3 kJ/mol   activation energy 217 ± 3 kJ/mol
→ C=C.CN1C(O)=CC1O: energy change +83 ± 3 kJ/mol   activation energy 287 ± 3 kJ/mol
Start: C=N[C@]12O[C@H](CC1=C)S2
→ C=NC(=O)C(=C)CC=S: energy change -79 ± 3 kJ/mol   activation energy 52 ± 3 kJ/mol
→ C=NC(=S)C(=C)CC=O: energy change -73 ± 3 kJ/mol   activation energy 84 ± 3 kJ/mol
→ C#CCC1O/C(=N/C)S1: energy change +21 ± 3 kJ/mol   activation energy 236 ± 3 kJ/mol
Start: CC(=C=S)OC(C)O
→ CC1=C(S)OC(C)O1: energy change -67 ± 2 kJ/mol   activation energy 137 ± 2 kJ/mol
→ CC(=O)C=S.CC=O: energy change -14 ± 2 kJ/mol   activation energy 151 ± 2 kJ/mol
→ CC(O)=C=S.CC=O: energy change +58 ± 2 kJ/mol   activation energy 199 ± 2 kJ/mol
→ C=CO.CC(=O)C=S: energy change +25 ± 2 kJ/mol   activation energy 207 ± 2 kJ/mol
→ C[C@]12O[C@H](O)C[C@H]1S2: energy change -107 ± 2 kJ/mol   activation energy 222 ± 2 kJ/mol
→ C/C([S-])=C(/C)OC=[OH+]: energy change +127 ± 2 kJ/mol   activation energy 256 ± 2 kJ/mol
Start: COCNSC(O)OC
→ COC=O.COCNS: energy change +14 ± 3 kJ/mol   activation energy 186 ± 3 kJ/mol
→ CO.COCNSC=O: energy change +50 ± 3 kJ/mol   activation energy 200 ± 3 kJ/mol
Start: C/C=C(\C[C@H](F)CC)[C@H](C)N
→ C/C=C(\C=C/CC)C(C)N.F: energy change +61 ± 3 kJ/mol   activation energy 247 ± 3 kJ/mol